Calculated reactions, lowest barriers found (gas phase, no zero-point energy; reactants and products apart; machine-learned potential)

reaction, reaction energy, barrier (kJ/mol)
C=C/C=C\N.C=[N+]=[N-]>>N/C=C\C1CCN=N1  -148 ± 2  55 ± 2
C=C/C=C\N.C=[N+]=[N-]>>N/C=C\C1CN=NC1  -135 ± 2  71 ± 2
C=C/C=C\N.C=[N+]=[N-]>>C=C[C@H]1CN=N[C@H]1N  -125 ± 2  86 ± 2
C=C/C=C\N.C=[N+]=[N-]>>C=C[C@H]1N=NC[C@H]1N  -117 ± 2  86 ± 2
C/C=C/B(O)O.c1c[nH]cn1>>C=CC(B(O)O)C1NC=CN1  50 ± 3  162 ± 3
C/C=C/B(O)O.c1c[nH]cn1>>C[C@H](CB(O)O)[C@@H]1C=NC=N1  -25 ± 3  183 ± 3
C/C=C/B(O)O.c1c[nH]cn1>>CC(CB(O)O)C1N=CC=N1  -51 ± 3  214 ± 3
C=C(C)[N+](=O)[O-].P>>C=C(C)N1O[PH3]O1  -10 ± 2  126 ± 2
C=C(C)[N+](=O)[O-].P>>C=C(C)N(O)OP  -35 ± 2  151 ± 9
C=C(C)[N+](=O)[O-].P>>C=C(C)N=O.O=[PH3]  -90 ± 2  180 ± 9
C#N.C=C/C=C\Cl>>ClC1C=CCC=N1  -99 ± 2  140 ± 2
C#N.C=C/C=C\Cl>>ClC1C=CCN=C1  -96 ± 2  144 ± 2
C#N.C=C/C=C\Cl>>N#CC/C=C\CCl  -101 ± 2  166 ± 2
C#N.C=C/C=C\Cl>>N=CCC=C=CCl  34 ± 2  187 ± 2